Computed reactions, easiest found (gas phase, electronic energies; products apart; machine-learned potential, ±3 kJ/mol)

CC(F)(CO)S/C(N)=N/O

| product | barrier (kJ/mol) | reaction energy (kJ/mol) | kind |
|---|---|---|---|
| C[C@]1(F)CO[C@](N)(NO)S1 | 178 | 10 |  |
| C/C(CO)=[S+]/C(=N)[N-]O.F | 188 | 224 | loss of hydrogen fluoride |
| CC1(F)CO/C(=N\O)S1.N | 199 | 42 | loss of ammonia |
| C/C(F)=C/O.NC(=S)NO | 203 | 67 |  |
| C=C(F)CO.NC(=S)NO | 203 | 89 |  |
| C=C(F)CO.N/C(S)=N\O | 262 | 115 |  |
| CC(F)(CO)[SH+]C(=N)[N-]O | 268 | 237 | [1,3] hydrogen shift |
| C=O.CC(F)S/C(N)=N/O | 467 | 93 | loss of formaldehyde |